Easiest reactions found, calculated (electronic energies, gas phase; relative to separate molecules; products apart, ions in contact; closed-shell steps only; from a machine-learned potential)

CC1=NN(C(=N)Br)CC1

| product | barrier (eV) | reaction energy (eV) |
|---|---|---|
| Br.CC1=NN(C#N)CC1 | 1.28 ± 0.03 | 0.74 ± 0.03 |
| CC1=CCN2N1C2(N)Br | 2.58 ± 0.03 | 1.36 ± 0.03 |
| CC1CCN=N1.N#CBr | 2.99 ± 0.03 | 1.29 ± 0.03 |
| CC1=CCN=N1.N=CBr | 3.38 ± 0.03 | 1.31 ± 0.03 |
| C=C1CCN(C(=N)Br)N1 | 3.49 ± 0.03 | 0.79 ± 0.03 |
| C=CC(C)/N=N/C(=N)Br | 3.96 ± 0.03 | 1.41 ± 0.03 |


COC1NS1.O=C1C=C1

| product | barrier (eV) | reaction energy (eV) |
|---|---|---|
| C1=NS1.CO.O=C1C=C1 | 1.72 ± 0.03 | 1.15 ± 0.03 |


C[C@@]1(O)C[C@]1(C)SC#N

| product | barrier (eV) | reaction energy (eV) |
|---|---|---|
| CC(=O)CC(C)SC#N | 2.43 ± 0.09 | -0.96 ± 0.03 |
| C=C1CC1(C)O.N=C=S | 2.43 ± 0.03 | 1.34 ± 0.03 |
| C=C1CC1(C)SC#N.O | 3.49 ± 0.03 | 1.06 ± 0.03 |


CC#CSC=O.COC(=O)CP

| product | barrier (eV) | reaction energy (eV) |
|---|---|---|
| C=C=C(SC=O)C(O)(CP)OC | 1.84 ± 0.04 | 0.14 ± 0.04 |
| CO/C(C)=C(/SC=O)C(=O)CP | 2.24 ± 0.04 | -0.84 ± 0.04 |
| CO/C(SC=O)=C(/C)C(=O)CP | 2.43 ± 0.04 | -0.77 ± 0.04 |
| C=O.CC#CSPCC(=O)OC | 2.46 ± 0.04 | -0.09 ± 0.04 |
| Cc1oc[s+]c1C.O=C([O-])CP | 3.43 ± 0.04 | -0.56 ± 0.04 |